Calculated reactions (electronic energies, gas phase; products apart; closed-shell steps only; machine-learned potential)

CC(=N)C1([NH2:1])CC[SiH2]S[NH:2]1>>CC(=N)C1([NH3+:1])CC[SiH2]S[N-:2]1
broken N2-H3; formed N1-H3
barrier 2.05 ± 0.03 eV   ΔE 1.47 ± 0.03 eV

NC1(C([CH3:1])=[NH:2])CC[SiH2]SN1>>NC1(C(=[CH2:1])[NH2:2])CC[SiH2]SN1
broken C1-H3; formed N2-H3
barrier 3.05 ± 0.03 eV   ΔE 0.18 ± 0.03 eV

CC(=N)[C:1]1([NH2:2])NS[SiH2]C[CH2:3]1>>CC(=N)[C:1](NS[SiH2]C[CH3:3])=[NH:2]
broken C1-C3, N2-H4; formed C3-H4
barrier 3.64 ± 0.09 eV   ΔE 0.16 ± 0.03 eV

C/N=[C:1]1\[O:2][C@H:3]2CCC[C@@H:4]12>>C1C[CH:3]=[CH:4]C1.CN=[C:1]=[O:2]
broken C1-C4, O2-C3
barrier 2.22 ± 0.03 eV   ΔE 0.06 ± 0.03 eV

C/N=[C:1]1\[O:2][C@H:3]2CCC[C@@H:4]12>>CN=[C:1]=[CH:4]CCC[CH:3]=[O:2]
broken C1-O2, C3-C4
barrier 2.34 ± 0.03 eV   ΔE 1.02 ± 0.03 eV

C/[N:1]=C1\O[C@H]2CCC[C@@H:2]12>>C[NH:1]C1=[C:2]2CCCC2O1
broken C2-H3; formed N1-H3
barrier 3.83 ± 0.03 eV   ΔE 1.35 ± 0.03 eV

C#CCC(=O)[CH:3]1[CH2:1][O:2]1>>C#CCC(=O)[CH2:3][CH:1]=[O:2]
broken C1-H4, O2-C3; formed C3-H4
barrier 2.47 ± 0.09 eV   ΔE -1.00 ± 0.01 eV

C1OC1C(=[O:1])[CH2:2][C:3]#[CH:4]>>C1OC1c1[o:1][cH:4][cH:3][cH:2]1
broken C2-H5; formed O1-C4, C3-H5
barrier 2.59 ± 0.01 eV   ΔE -1.33 ± 0.01 eV

C([CH2:3][C:1](C1CO1)=[O:2])#[CH:4]>>C1=[CH:3][C@@H:1]([C@H]2CO2)[O:2][CH:4]=1
broken C3-H5; formed C1-H5, O2-C4
barrier 2.95 ± 0.01 eV   ΔE 1.82 ± 0.01 eV

C#C[CH2:2]C(C1CO1)=[O:1]>>C#C/[CH:2]=C(/C1CO1)[OH:1]
broken C2-H3; formed O1-H3
barrier 2.96 ± 0.01 eV   ΔE 0.08 ± 0.01 eV

C#CCC([CH:1]1CO1)=[O:2]>>C#CC/C(=[C:1]1/CO1)[OH:2]
broken C1-H3; formed O2-H3
barrier 3.16 ± 0.02 eV   ΔE 0.92 ± 0.01 eV

O=C(C[C:2]#[CH:3])C1O[CH2:1]1>>O=C1C[C:2](=[CH2:3])[C@H:1]2O[C@@H]12
broken C1-H4; formed C1-C2, C3-H4
barrier 3.60 ± 0.09 eV   ΔE -1.45 ± 0.01 eV

C=[C:1]1[CH2:2][S:3][C:4]1(C)CCC>>C=[C:1]=[CH2:2].CCC[C:4](C)=[S:3]
broken C1-C4, C2-S3
barrier 2.78 ± 0.03 eV   ΔE 1.53 ± 0.03 eV

CCC[C:4]1(C)C(=[CH2:1])[CH2:2][S:3]1>>CCC/[C:4](C)=C(\[CH3:1])[CH:2]=[S:3]
broken C2-H5, S3-C4; formed C1-H5
barrier 3.11 ± 0.03 eV   ΔE -0.17 ± 0.03 eV

C=C1C[S:1][C:2]1(C)[CH2:3][CH2:4]C>>C=C1C[S:1][CH2:3][C:2]1(C)[CH2:4]C
broken S1-C2, C3-C4; formed S1-C3, C2-C4
barrier 3.36 ± 0.03 eV   ΔE -0.62 ± 0.03 eV

CC[CH2:5][C:4]1(C)C(=[CH2:1])[CH2:2][S:3]1>>CC[CH2:5][CH2:1]C(=[CH2:2])[C:4](C)=[S:3]
broken C2-S3, C4-C5; formed C1-C5
barrier 3.60 ± 0.09 eV   ΔE -0.15 ± 0.03 eV

C[C@@H:1]1[CH2:2][N:3]=C=C[C@:4]1(C)O>>C/[C:4](O)=C/C#[N:3].C[CH:1]=[CH2:2]
broken C1-C4, C2-N3
barrier 1.21 ± 0.03 eV   ΔE -1.17 ± 0.03 eV

C[C@@H]1C[N:1]=C=[CH:2][C@:3]1(C)[OH:4]>>CC(C[NH:1]C#[CH:2])[C:3](C)=[O:4]
broken C2-C3, O4-H5; formed N1-H5
barrier 1.32 ± 0.03 eV   ΔE -0.50 ± 0.03 eV

C[C@@H]1CN=C=[CH:1][C@:2]1(C)[OH:3]>>CC(CN=C=[CH2:1])[C:2](C)=[O:3]
broken C1-C2, O3-H4; formed C1-H4
barrier 1.79 ± 0.03 eV   ΔE -1.12 ± 0.03 eV

C[C@]1(O)C=C=[N:3][CH2:2][C@H:1]1C>>CC(O)(C=C=[NH:3])[C:1](C)=[CH2:2]
broken C1-H4, C2-N3; formed N3-H4
barrier 2.33 ± 0.03 eV   ΔE -0.69 ± 0.03 eV

COc1ccc(C([CH:1]2CO2)=[O:2])cc1>>COc1ccc(/C(=[C:1]2/CO2)[OH:2])cc1
broken C1-H3; formed O2-H3
barrier 2.89 ± 0.02 eV   ΔE 0.96 ± 0.02 eV

CC1=N[CH2:1][CH:2](C)[O:3][CH2:4]1>>CC(N=[CH2:1])=[CH2:4].C[CH:2]=[O:3]
broken C1-C2, O3-C4
barrier 2.54 ± 0.02 eV   ΔE 1.27 ± 0.02 eV

CC1C[N:2]=C([CH3:1])CO1>>CC1C[NH:2]C(=[CH2:1])CO1
broken C1-H3; formed N2-H3
barrier 2.88 ± 0.02 eV   ΔE 0.27 ± 0.02 eV

C[C:1]1=N[CH2:2][CH:3]([CH3:4])OC1>>C[CH:1](CO[CH:3]=[CH2:4])N=[CH2:2]
broken C2-C3, C4-H5; formed C1-H5
barrier 3.38 ± 0.02 eV   ΔE 1.17 ± 0.02 eV

CC1=NC[CH:1]([CH3:2])[O:3]C1>>C/C(C[OH:3])=N/C[CH:1]=[CH2:2]
broken C1-O3, C2-H4; formed O3-H4
barrier 3.44 ± 0.02 eV   ΔE 0.88 ± 0.02 eV

CC1=N[CH2:1][CH:2](C)[O:3]C1>>C/C(C[OH:3])=N/[CH:1]=[CH:2]\C
broken C1-H4, C2-O3; formed O3-H4
barrier 3.47 ± 0.03 eV   ΔE 0.62 ± 0.02 eV

CC1=NC[CH:1](C)[O:2][CH2:3]1>>C/C(=N/C[CH2:1]C)[CH:3]=[O:2]
broken C1-O2, C3-H4; formed C1-H4
barrier 4.02 ± 0.09 eV   ΔE 0.36 ± 0.02 eV

F[C:4]1=N[CH:3]([C:2](=S)N=[O:1])CO1>>F[C:4]1([O:1]N=[C:2]=S)N=[CH:3]CO1
broken C2-C3; formed O1-C4
barrier 1.17 ± 0.09 eV   ΔE -0.70 ± 0.09 eV

FC1=N[CH:3](C(N=[O:1])=[S:2])CO1>>FC1=N[C:3]2(CO1)/C(=N\[OH:1])[S:2]2
broken C3-H4; formed O1-H4, S2-C3
barrier 1.76 ± 0.09 eV   ΔE -0.41 ± 0.09 eV

O=[N:1]C(=S)[CH:2]1COC(F)=N1>>O=[NH+:1]/C([S-])=[C:2]1/COC(F)=N1
broken C2-H3; formed N1-H3
barrier 1.97 ± 0.09 eV   ΔE -0.13 ± 0.09 eV

O=NC(=S)[CH:1]1N=C(F)[O:3][CH2:2]1>>O=NC(=S)/[C:1](=N/C(F)=[O:3])[CH3:2]
broken C1-H4, C2-O3; formed C2-H4
barrier 2.77 ± 0.09 eV   ΔE -0.39 ± 0.09 eV

F[C:3]1=[N:4]C(C(N=[O:1])=[S:2])CO1>>F[C@@:3]12OC[C@H]3C(=N[O:1]1)[S:2][N:4]32
formed O1-C3, S2-N4
barrier 2.94 ± 0.09 eV   ΔE 2.32 ± 0.09 eV